Calculated reactions, lowest barriers found (gas phase, electronic energies; products apart, ions in contact; from a machine-learned potential)

# O=C1OC(O)(F)N=C=C1F
→ N#CC(F)=C=O.O=C(O)F: Ea = 11 ± 1 kcal/mol; reaction energy -26 ± 1 kcal/mol  (retro-[4+2] cycloaddition)
→ O/C(F)=N/C#CF.O=C=O: Ea = 21 ± 1 kcal/mol; reaction energy -18 ± 1 kcal/mol  (retro-[4+2] cycloaddition)

* * *

# C=C1CCOC(N)(ONC)O1
→ CNOC(=N)OCCC(C)=O: Ea = 30 ± 1 kcal/mol; reaction energy -7 ± 1 kcal/mol
→ C=C1CCOC(N)(O)O1.C=N: Ea = 64 ± 1 kcal/mol; reaction energy -20 ± 1 kcal/mol
→ C=C1CCOC(=[NH2+])O1.CN[O-]: Ea = 68 ± 2 kcal/mol; reaction energy 63 ± 2 kcal/mol  (dissociation)
→ C=C=CCOC(N)(O)ONC: Ea = 88 ± 1 kcal/mol; reaction energy 25 ± 1 kcal/mol

* * *

# C=C1OCC1(C)C=C=N
→ C[C@]12CO[C@@]1(C)[C@H]2C#N: Ea = 35 ± 1 kcal/mol; reaction energy -15 ± 1 kcal/mol
→ C=C(C)C=C=N.C=C=O: Ea = 58 ± 1 kcal/mol; reaction energy 3 ± 1 kcal/mol  (retro-[2+2] cycloaddition)
→ C=C1OCC1(C)CC#N: Ea = 66 ± 1 kcal/mol; reaction energy -27 ± 1 kcal/mol
→ C=C(OC)/C(C)=C/C#N: Ea = 69 ± 1 kcal/mol; reaction energy -32 ± 1 kcal/mol
→ C=C=C(C)C=C=N.C=O: Ea = 81 ± 1 kcal/mol; reaction energy 24 ± 1 kcal/mol  (retro-[2+2] cycloaddition)
→ C#COC/C(C)=C\C=N: Ea = 82 ± 1 kcal/mol; reaction energy 18 ± 1 kcal/mol
→ C#CC(C)(C=C=N)CO: Ea = 87 ± 1 kcal/mol; reaction energy 10 ± 1 kcal/mol

* * *

# C=C(C)/N=C(\C)C(=O)F
→ C=C(N=C(C)C)C(=O)F: Ea = 39 ± 1 kcal/mol; reaction energy -4 ± 1 kcal/mol  ([1,5] hydrogen shift)
→ CC1=NC(C)(C(=O)F)C1: Ea = 41 ± 1 kcal/mol; reaction energy 0 ± 1 kcal/mol  (ring closure (ring of 4))
→ C.C=C=NC(=C)C(=O)F: Ea = 84 ± 1 kcal/mol; reaction energy 30 ± 1 kcal/mol  (loss of methane)

* * *

# C[BH-](CC(N)F)[O+]1CC12CC2P
→ CB(C[C@H](N)F)O[C@@]1(C)C[C@@H]1P: Ea = 37 ± 1 kcal/mol; reaction energy -76 ± 1 kcal/mol

* * *

# N[C@]12[C@H](N1Cl)[Si@@H]2Cl
→ N[C@@]1(Cl)N=C[Si@@H]1Cl: Ea = 1 ± 1 kcal/mol; reaction energy -53 ± 1 kcal/mol

* * *

# BC/C(N)=C\CC=C
→ B/C=C(/N)[C@H]1C[C@H]1C: Ea = 35 ± 1 kcal/mol; reaction energy -9 ± 1 kcal/mol
→ [BH2-]=C/C([NH3+])=C\CC=C: Ea = 48 ± 1 kcal/mol; reaction energy 24 ± 1 kcal/mol  ([1,3] hydrogen shift)
→ BCC(=N)[C@H]1C[C@H]1C: Ea = 61 ± 1 kcal/mol; reaction energy 0 ± 1 kcal/mol

* * *

# C=C/C=C\NN=C
→ C#N.C=CCC=N: Ea = 38 ± 1 kcal/mol; reaction energy -11 ± 1 kcal/mol  (loss of hydrogen cyanide)
→ C=NNC1C=CC1: Ea = 55 ± 1 kcal/mol; reaction energy 14 ± 1 kcal/mol  (ring closure (ring of 4))
→ C=C/C=C\N=N\C: Ea = 65 ± 1 kcal/mol; reaction energy -1 ± 1 kcal/mol  ([1,3] hydrogen shift)